Calculated barriers (electronic energies, gas phase; machine-learned potential, ±0.03 eV)

**NC1(N=O)CCNO1**
- N/C(CCN=O)=N/O: barrier 1.04 eV
- N=C1CCNO1.N=O: barrier 1.96 eV

---

**N[C@H]1C[C@H]2SCS[C@]2(O)C1**
- N[C@@H]1CC(=O)[C@H](SCS)C1: barrier 2.05 eV
- C[C@@]1(O)SCS[C@@H]1CC=N: barrier 4.10 eV

---

**C=CN1C[C@H](N=O)C[C@H]1N**
- C/C=N/CC(CC=N)N=O: barrier 1.90 eV
- C/C=N\CC(CC=N)N=O: barrier 2.13 eV
- C=CNCC(CC=N)N=O: barrier 2.67 eV

---

**C[C@H]1C[C@@]1(F)C=C=O**
- C=CC/C(F)=C\C=O: barrier 1.91 eV